Calculated barriers (gas phase, no zero-point energy; relative to separate molecules; closed-shell steps only; from a machine-learned potential)

product, barrier (eV)

# C[BH2-]N(C#[S+])CC1CO1
CBN(C=S)CC1CO1	0.46 ± 0.03  ([1,3] hydrogen shift)
BN(CC1CO1)C(C)=S	1.06 ± 0.03  ([1,3] shift of a group)
C[BH2-]N(C#[S+])CC(C)=O	2.56 ± 0.09
C[BH2-]N(C#[S+])/C=C/CO	2.78 ± 0.03

# C=C(C)C(N)(S)CCF
C=C(C)C([NH3+])([S-])CCF	1.28 ± 0.03  ([1,3] hydrogen shift)
C=C(C)C(=N)CCF.S	1.63 ± 0.03  (loss of hydrogen sulfide)
C=CF.CC(C)=C(N)S	2.69 ± 0.03
C=CC(N)(S)C(=C)C.F	2.75 ± 0.03  (loss of hydrogen fluoride)
C=CC.NC(=S)CCF	3.05 ± 0.03  (loss of propene)
CC1(C)[C@H](F)C[C@]1(N)S	3.07 ± 0.09
CC1(C)NC1(S)CCF	3.30 ± 0.03

# OC1CCO/C1=C\Cl
ClC[C@]12OCC[C@H]1O2	2.46 ± 0.03
C=CC(O)C(=O)CCl	2.96 ± 0.09
Cl/C=C1/C=CCO1.O	3.07 ± 0.02  (loss of water)
O=CCCO/C=C\Cl	3.71 ± 0.02
CCO/C(C=O)=C\Cl	3.95 ± 0.02

# CN[C@H]1C[C@@H]1[C@@H](O)N(C)C
CNC.CN[C@H]1C[C@@H]1C=O	1.49 ± 0.03  (loss of dimethylamine)
C/N=C/[C@H](C)[C@@H](O)N(C)C	2.49 ± 0.03

# CC(C=N)C=S
C#N.C/C=C\S	1.50 ± 0.02  (loss of hydrogen cyanide)
C/C(C=N)=C/S	2.36 ± 0.02  ([1,3] hydrogen shift)

# C=CC=C=CC(C)N
CC(N)/C=C1\C=CC1	1.68 ± 0.02  (ring closure (ring of 4))
C#C.C#CCC(C)N	3.29 ± 0.02  (loss of acetylene)

# CN/C=C/S.FC1=CCOC1
CN[C@H](C=S)[C@]1(F)CCOC1	0.92 ± 0.03  (addition)
CN[C@H](C=S)[C@@]1(F)CCOC1	0.99 ± 0.03  (addition)
C/N=C/[C@H](S)[C@H]1COC[C@@H]1F	1.36 ± 0.03  (addition)
CN[C@H](CS)[C@@H]1COC=C1F	1.75 ± 0.04  (addition)
C/N=C\[C@H](S)[C@@H]1COC[C@H]1F	1.79 ± 0.03  (addition)

# CCCCON=C=O
CCCC=O.N#CO	1.84 ± 0.02
C=CCC.O=CN=O	2.82 ± 0.03